Calculated relative energies of isomers, kJ/mol (gas phase, electronic energies; best shapes found; ±2 kJ/mol)

| isomer | energy |
|---|---|
| COC1=C(C)C1(Cl)Br | 0 |
| COC1(Cl)C(C)=C1Br | 2 |
| CO[C]/C(C)=C(/Cl)Br | 90 |

---

| isomer | energy |
|---|---|
| C[C@H]1CC(=O)[C@@H]1F | 0 |
| C=CC/C(O)=C\F | 48 |
| C[C@H]1C=C(O)[C@@H]1F | 48 |

---

| isomer | energy |
|---|---|
| C=C=C/N=C(/Br)C(=O)F | 0 |
| C=C1[C@H]2N1[C@@]2(Br)C(=O)F | 91 |
| FC1=C(Br)N2C=C2CO1 | 247 |

---

| isomer | energy |
|---|---|
| N=C1CCC(CO)=C1N | 0 |
| NC1=C(N)C(CO)=CC1 | 37 |
| NC1=C(N)C2(CC1)CO2 | 79 |
| [NH-]C1=C(CO)CCC1=[NH2+] | 127 |
| N#CCC/C(=[C-]/[NH3+])CO | 282 |

---

| isomer | energy |
|---|---|
| O=C=C(Cl)CC=O | 0 |
| O=C1C=CC1(O)Cl | 3 |
| O=C1C(Cl)=CC1O | 16 |
| O=C=C(Cl)/C=C/O | 29 |
| O=C1[C@H](Cl)[C@H]2O[C@@H]12 | 89 |

---

| isomer | energy |
|---|---|
| N=C(N)C=C=CO | 0 |
| NC(N)=CC#CO | 48 |
| NC(=[NH2+])C=C=C[O-] | 65 |